Loss of ethane, calculated barrier and reaction energy (gas phase, electronic energies; products apart; closed-shell steps only; machine-learned potential, ±3 kJ/mol)

(barrier, reaction energy; kJ/mol)
C=NC(O)(BC)CC>>C=NC(=O)BC.CC  379  65
CCC(C)(S)CCl>>CC.CC(=S)CCl  337  90
CCC(O)(CC)C1(N)CN1>>CC.CCC(=O)C1(N)CN1  352  41
BNC(C)(CN)C(=O)CC>>BNC1(C)CNC1=O.CC  387  59